Lowest calculated barriers found (electronic energies, gas phase; products apart, ions in contact; machine-learned potential)

Start: CC1C=C(C#N)O1
- C/C=C/C(=O)C#N: ΔE -104 ± 2 kJ/mol, activation energy 105 ± 2 kJ/mol  (ring opening)
- C#CC#N.CC=O: ΔE 67 ± 2 kJ/mol, activation energy 269 ± 2 kJ/mol  (retro-[2+2] cycloaddition)
- CC1=CC(=C=N)O1: ΔE 123 ± 2 kJ/mol, activation energy 424 ± 3 kJ/mol  ([1,5] hydrogen shift)
Start: CC(=O)NCC(=S)c1ccncc1
- CC1=NCC(S)(c2ccncc2)O1: ΔE 23 ± 4 kJ/mol, activation energy 191 ± 4 kJ/mol
- C/C(O)=N\CC(=S)c1ccncc1: ΔE 58 ± 4 kJ/mol, activation energy 215 ± 4 kJ/mol  ([1,3] hydrogen shift)
- CC(=O)N1CC(=S)[C@@H]2C=CN=C[C@H]21: ΔE 127 ± 4 kJ/mol, activation energy 372 ± 4 kJ/mol
- C.O=C=NCC(=S)c1ccncc1: ΔE 81 ± 4 kJ/mol, activation energy 373 ± 4 kJ/mol  (loss of methane)
- C=NC(C)=O.S=Cc1ccncc1: ΔE 151 ± 4 kJ/mol, activation energy 437 ± 4 kJ/mol
Start: CC(C)(C=O)N(C=O)CCS
- CC(C)(C=O)N1CCSC1O: ΔE 28 ± 3 kJ/mol, activation energy 149 ± 3 kJ/mol
- C=CN(C=O)C(C)(C)C=O.S: ΔE 82 ± 3 kJ/mol, activation energy 323 ± 4 kJ/mol  (loss of hydrogen sulfide)
- CC(C)=CO.O=C=NCCS: ΔE 66 ± 3 kJ/mol, activation energy 328 ± 3 kJ/mol
- C=C(C)C=O.O=CNCCS: ΔE 59 ± 3 kJ/mol, activation energy 343 ± 3 kJ/mol
- C=S.CN(C=O)C(C)(C)C=O: ΔE 113 ± 3 kJ/mol, activation energy 343 ± 3 kJ/mol
Start: O=S([O-])Cc1cccs1
- [O-]/S(O)=C\c1cccs1: ΔE 118 ± 3 kJ/mol, activation energy 168 ± 3 kJ/mol  ([1,3] hydrogen shift)
- [O-]/S(O)=C/c1cccs1: ΔE 112 ± 3 kJ/mol, activation energy 172 ± 3 kJ/mol  ([1,3] hydrogen shift)
- O=S(O)CC#C/C=C\[S-]: ΔE 157 ± 3 kJ/mol, activation energy 236 ± 3 kJ/mol
- O=S1C/C(=C\C=C/[S-])O1: ΔE 172 ± 3 kJ/mol, activation energy 259 ± 3 kJ/mol
- C=S=O.[O-]c1cccs1: ΔE 112 ± 3 kJ/mol, activation energy 286 ± 3 kJ/mol
- O=S1CC2=C[CH-]C(O1)S2: ΔE 288 ± 3 kJ/mol, activation energy 307 ± 3 kJ/mol  (ring closure (ring of 6))
Start: FCC(=S)OC(F)(F)F
- FCC(F)=S.O=C(F)F: ΔE 40 ± 3 kJ/mol, activation energy 221 ± 3 kJ/mol
- FC=C=S.OC(F)(F)F: ΔE 113 ± 3 kJ/mol, activation energy 245 ± 3 kJ/mol
- O=C(CF)SC(F)(F)F: ΔE -6 ± 3 kJ/mol, activation energy 246 ± 3 kJ/mol  ([1,3] shift of a group)
- F/C=C(/S)OC(F)(F)F: ΔE 36 ± 3 kJ/mol, activation energy 255 ± 3 kJ/mol  ([1,3] hydrogen shift)
- FC(F)(F)OC1(F)CS1: ΔE 8 ± 3 kJ/mol, activation energy 293 ± 3 kJ/mol
Start: C#CCC(=S)OC(F)(F)F
- FC(F)(F)Oc1cccs1: ΔE -178 ± 3 kJ/mol, activation energy 209 ± 3 kJ/mol
- C#CC=C=S.OC(F)(F)F: ΔE 73 ± 3 kJ/mol, activation energy 219 ± 3 kJ/mol
- C#CCC(F)=S.O=C(F)F: ΔE 39 ± 3 kJ/mol, activation energy 222 ± 3 kJ/mol
- C#C/C=C(/S)OC(F)(F)F: ΔE 24 ± 3 kJ/mol, activation energy 236 ± 3 kJ/mol  ([1,3] hydrogen shift)
- FC(F)(F)OC1C=C=CS1: ΔE 130 ± 9 kJ/mol, activation energy 249 ± 3 kJ/mol
- C#C/C=C(\S)OC(F)(F)F: ΔE 17 ± 3 kJ/mol, activation energy 257 ± 3 kJ/mol  ([1,3] hydrogen shift)
- C=C=CC(=S)OC(F)(F)F: ΔE -20 ± 3 kJ/mol, activation energy 287 ± 9 kJ/mol  ([1,3] shift of a group)